Loss of ammonia: 6 computed examples (gas phase, no zero-point energy; closed-shell steps only; ±0.6 kcal/mol)

barrier in kcal/mol
- CC/C=N\C(N)(O)CO → CC/C=N\C(=O)CO.N: 37.2
- CCC(O)C(C)(N)N → CCC(O)C(C)=N.N: 55.4
- C=C(CCl)C(N)CS → C=C(/C=C/S)CCl.N: 68.6
- C[C@]1(S)CC[C@H]1NN → CC1(S)CCC1=N.N: 71.6
- C/C=C1\C[C@H](C)[C@@]1(C)N → C/C=C1\CC(C)=C1C.N: 74.9
- CN/C=C/CC(C)N → C=CC/C=C/NC.N: 75.3